Easiest reactions found, calculated (electronic energies, gas phase; products apart; closed-shell steps only; ±0.5 kcal/mol)

# C#CCCON=O
* C#CCC=O.N=O, barrier 42 kcal/mol, ΔE = +14 kcal/mol
* C=C=CN=O.C=O, barrier 50 kcal/mol, ΔE = +14 kcal/mol  (loss of formaldehyde)
* O=N/C=C1/CCO1, barrier 56 kcal/mol, ΔE = -15 kcal/mol
* C#CC=C.O=NO, barrier 58 kcal/mol, ΔE = +15 kcal/mol
* ON1C=C=CCO1, barrier 61 kcal/mol, ΔE = +36 kcal/mol
* C1=CCONOC=1, barrier 64 kcal/mol, ΔE = +30 kcal/mol